Calculated relative energies of isomers, kcal/mol (electronic energies, gas phase; best shapes found; ±0.8 kcal/mol)

CC(=O)ONC(CCl)C(=O)O < CC(=O)ONC(CCl)=C(O)O < CC(=O)ON1C(CCl)C1(O)O
0, 17, 34